Addition, calculated (gas phase, electronic energies; relative to separate molecules; ±0.8 kcal/mol)

(reaction energy, barrier; kcal/mol)
- CSc1csc(O)n1.Cc1cc(F)n[nH]1 → C=C1NN=C(F)[C@H]1[C@@]1(SC)CSC(O)=N1: +14, 47
- C=C1CC1Cl.N/C(S)=N/O → C[C@]1([C@](N)(S)N=O)C[C@H]1Cl: -15, 37
- CC(=O)OP(=O)(O)O.NO → CC(=O)OP(O)(O)(O)ON: -5, 25
- CSCC(=O)OP(=O)(O)O.O=CO → CSCC(O)(OC=O)OP(=O)(O)O: +1, 16
- C=CC/N=C/C.O=C(O)/C=C/S → C=C/C=N/[C@H](C)[C@H](S)CC(=O)O: -27, 32
- C/C(=C\N)N=O.CCC(O)=C=S → CCC([O-])=C=[S+]O/N=C(\C)CN: -5, 29
- NCC(=O)OP(=O)(O)O.O → NCC(O)(O)OP(=O)(O)O: -11, 30
- CC(=O)OP(=O)(O)O.CCO → CCOC(C)(O)OP(=O)(O)O: -5, 34
- C=P.O=C(CC(F)F)OP(=O)(O)O → CPO/C(=C\C(F)F)OP(=O)(O)O: -9, 28
- CC(=O)OP(=O)(O)O.CO → COC(C)(O)OP(=O)(O)O: -5, 33
- C=CC/N=C/C.O=C(O)/C=C/S → C/C=N/CC(C)OC(=O)/C=C/S: -20, 31
- C=C(S)CNC.CSC(=S)C#N → CN/C=C(\S)CC(S)(C#N)SC: -23, 17
- C/C=C(\Br)CF.O=CC1NP1O → C=C[C@](Br)(CF)OC[C@@H]1NP1O: +6, 49
- Br.N#CCCC(=O)OP(=O)(O)O → N#CCCC(=O)OP(O)(O)(O)Br: +4, 17
- C1=COCOC=1.C=CCC#CS → C=CCC(=C=S)C1C=COCO1: -83, -4
- C=C(C)P(C)Cl.N/C=C\C(=O)O → C=C(CC(N)CC(=O)O)P(C)Cl: -11, 42